Easiest reactions found, calculated (electronic energies, gas phase; products apart; closed-shell steps only; machine-learned potential)

**C[SiH2]C1=CCPC1Cl**

| product | barrier (kcal/mol) | reaction energy (kcal/mol) | kind |
|---|---|---|---|
| C[SiH2]C1=CCP=C1.Cl | 39.5 ± 0.6 | +8.7 ± 0.6 | loss of hydrogen chloride |
| C[SiH2]C1=CC=[PH]=C1.Cl | 41.8 ± 0.6 | +11.1 ± 0.6 | loss of hydrogen chloride |
| C[SiH2]C1=CC[PH](Cl)=C1 | 42.8 ± 0.6 | +10.2 ± 0.6 | [1,2] shift of a group |
| C=C/C(=C\PCl)[SiH2]C | 52.0 ± 0.6 | +5.9 ± 0.6 |  |

**C[C@@H]1COC[C@](C)(Cl)N1C**

| product | barrier (kcal/mol) | reaction energy (kcal/mol) | kind |
|---|---|---|---|
| C=C1COCC(C)N1C.Cl | 56.0 ± 0.7 | +16.6 ± 0.7 | loss of hydrogen chloride |
| C=C(Cl)COCC(C)NC | 73.3 ± 0.7 | +23.5 ± 0.7 |  |
| C=C(C)N(C)C(C)(Cl)CO | 87.0 ± 0.7 | +8.4 ± 0.7 |  |
| CC(C=O)N(C)C(C)(C)Cl | 91.0 ± 2.1 | +3.6 ± 0.7 |  |
| CC(C)N(C)C(C)(Cl)C=O | 91.5 ± 2.1 | +1.1 ± 0.7 |  |